Lowest calculated barriers found (electronic energies, gas phase; products apart; from a machine-learned potential)

# C=COC(/C=C/CC)NC(C)=O

| product | reaction energy (eV) | barrier (eV) |
|---|---|---|
| CC/C=C/C=N/C(C)=O.CC=O | +0.45 ± 0.04 | 1.77 ± 0.04 |
| CC/C=C/C=N\C(C)=O.CC=O | +0.49 ± 0.04 | 1.81 ± 0.04 |

* * *

# C=C/C=C/C(O)OC=C

| product | reaction energy (eV) | barrier (eV) |
|---|---|---|
| C=C/C=C/C=O.CC=O | -0.01 ± 0.02 | 1.41 ± 0.02 |
| C=CC(/C=C/O)CC=O | -0.29 ± 0.02 | 1.49 ± 0.02 |
| C=CC(/C=C\O)CC=O | -0.35 ± 0.02 | 1.53 ± 0.02 |
| C=C/C=C/C=O.C=CO | +0.39 ± 0.02 | 1.99 ± 0.02 |
| C=CO[C@@H](O)[C@@H]1C=CC1 | +0.48 ± 0.02 | 2.02 ± 0.02 |
| C=CO[C@@H]1O[C@H]1/C=C\C | +0.74 ± 0.02 | 3.19 ± 0.02 |
| C=CO/C(O)=C/C=C\C | -0.15 ± 0.02 | 3.26 ± 0.02 |